Isomers by computed energy, kcal/mol (gas phase, electronic energies; best shapes found)

isomer,energy
CC[C@@]1(Cl)SCO[C@H]1N,0.0
CCC(Cl)(CN)SC=O,0.0
CCC(Cl)(C=N)SCO,12.2 ± 0.6
CCC1(Cl)CNOCS1,36.2 ± 0.6
CC/C(Cl)=C/NOCS,51.3 ± 0.6
CCC1(Cl)C[NH+]([O-])CS1,51.8 ± 0.6
[CH2-][SH+]C(Cl)(CC)CN=O,106.2 ± 0.7

isomer,energy
CN[SiH2]C=N,0.0
C=N[SiH2]CN,3.9 ± 0.4
CN([SiH2-])C=[NH2+],21.6 ± 0.4
CN1[SiH2]C1N,25.5 ± 0.4

isomer,energy
CC(C)(C)C1=CCC1=O,0.0
C=CC(=C=O)CC(C)C,2.2 ± 0.4
C=CC(=C=O)C(C)(C)C,3.2 ± 0.4

isomer,energy
CC1(F)OCN1O,0.0
CC1(F)ON1CO,0.7 ± 0.5
C=C(F)N(O)CO,3.2 ± 0.5

isomer,energy
C/C=C(\N)C(=O)CCOC,0.0
CCC(=N)C(=O)CCOC,1.7 ± 0.7
C/C=C1\NC1(O)CCOC,35.9 ± 0.7

isomer,energy
BrC1=C=NC2=C=NCN12,0.0
BrC#C[N-]C1=C=NC=[NH+]1,6.4 ± 2.2
BrC#C[N-]C1=NC[N+]#C1,16.4 ± 2.1